Computed reactions and barriers (gas phase, no zero-point energy; relative to separate molecules; products in contact)

C[C@H:1]1[C@@H]2[C@H](F)[C:3]2=C[O:2]1 → C[C@H:1]1[C@@H]2[C@H](F)[C@@:3]21C=[O:2] ([1,3] shift of a group): broken C1-O2; formed C1-C3; reaction energy -23 ± 1 kcal/mol, barrier 18 ± 1 kcal/mol

C[C@@H]1OC=[C:1]2[C@@H:2](F)[C@@H:3]12 → CC1OC=[CH:1][C:2](F)=[CH:3]1 (rearrangement): broken C1-C3, C2-H4; formed C1-H4; reaction energy -50 ± 1 kcal/mol, barrier 59 ± 1 kcal/mol

C/C(N)=[CH:1]/[Cl:2].CC(C)(N)[N:3]=S → C/C(N)=[CH:1]\[N+:3](=S)C(C)(C)N.[Cl-:2] (substitution at carbon): broken C1-Cl2; formed C1-N3; reaction energy -23 ± 2 kcal/mol, barrier 15 ± 2 kcal/mol

C/[C:1](N)=[CH:2]/Cl.CC(C)([NH2:3])[N:4]=S → CC1(C)[NH:3][N+:4]1([S-])[C:1](C)(N)[CH2:2]Cl (two become one): broken N3-H5; formed C1-N4, C2-H5, N3-N4; reaction energy 12 ± 2 kcal/mol, barrier 42 ± 2 kcal/mol